Easiest reactions found, calculated (gas phase, electronic energies; products apart; closed-shell steps only; machine-learned potential)

Start: C=C=C(F)CC
1. C=CC1(F)CC1; barrier 237 ± 9 kJ/mol, reaction energy -24 ± 2 kJ/mol
2. C=C/C(F)=C/C; barrier 272 ± 2 kJ/mol, reaction energy -79 ± 2 kJ/mol
3. CCC#CCF; barrier 275 ± 2 kJ/mol, reaction energy 1 ± 2 kJ/mol
4. C=C=C=CC.F; barrier 295 ± 2 kJ/mol, reaction energy 74 ± 2 kJ/mol
5. CCC1=C(F)C1; barrier 319 ± 2 kJ/mol, reaction energy 93 ± 2 kJ/mol

* * *

Start: C/C=C(/C(C)=O)C(C)S
1. C=C/C(=C/C)C(C)=O.S; barrier 218 ± 3 kJ/mol, reaction energy 95 ± 3 kJ/mol
2. C=C/C(=C\C)C(C)=O.S; barrier 225 ± 3 kJ/mol, reaction energy 91 ± 3 kJ/mol
3. CC[C@]1(C(C)=O)S[C@H]1C; barrier 268 ± 9 kJ/mol, reaction energy -10 ± 3 kJ/mol
4. C=C/C(=C(\C)O)C(C)S; barrier 375 ± 3 kJ/mol, reaction energy 40 ± 3 kJ/mol

* * *

Start: O=C1OCNO1
1. C=[NH+][O-].O=C=O; barrier 115 ± 2 kJ/mol, reaction energy 13 ± 2 kJ/mol
2. O=C1OC[NH+]1[O-]; barrier 256 ± 2 kJ/mol, reaction energy 197 ± 2 kJ/mol
3. O=CNOC=O; barrier 339 ± 2 kJ/mol, reaction energy 17 ± 2 kJ/mol